Computed reactions, easiest found (gas phase, no zero-point energy; reactants and products apart; closed-shell steps only; machine-learned potential)

From N#C[C@H]1O[C@H]1F.OC/N=C\[SiH3]
- N=C([C@H]([SiH3])/N=C\O)[C@H]1O[C@H]1F: reaction energy -29.5 ± 0.8 kcal/mol, barrier 33.4 ± 0.8 kcal/mol
- O/C=N/[C@@H]([SiH3])/N=C/[C@H]1O[C@H]1F: reaction energy -22.0 ± 0.8 kcal/mol, barrier 34.1 ± 0.8 kcal/mol

---

From CCC1=C(/C(C)=N/CCl)S1
- C/C=C1\S\C1=C(/C)NCCl: reaction energy -13.3 ± 0.7 kcal/mol, barrier 32.1 ± 0.7 kcal/mol
- CCC(=S)C1=C(C)N1CCl: reaction energy +16.2 ± 0.7 kcal/mol, barrier 36.8 ± 0.7 kcal/mol
- CC=C=C(S)/C(C)=N/CCl: reaction energy -14.3 ± 0.7 kcal/mol, barrier 48.6 ± 0.7 kcal/mol
- C/C(NCCl)=C1\SC12CC2: reaction energy -2.4 ± 0.7 kcal/mol, barrier 52.4 ± 0.7 kcal/mol

---

From NC1(C(=O)O)CC=N1
- C=C/N=C(/N)C(=O)O: reaction energy -11.5 ± 0.6 kcal/mol, barrier 19.7 ± 0.6 kcal/mol
- C#N.C=C(N)C(=O)O: reaction energy -3.7 ± 0.6 kcal/mol, barrier 34.4 ± 2.1 kcal/mol
- NC1=NCC1.O=C=O: reaction energy -15.1 ± 0.6 kcal/mol, barrier 53.9 ± 0.6 kcal/mol
- OC1(O)NC12CC=N2: reaction energy +37.7 ± 0.6 kcal/mol, barrier 66.5 ± 0.6 kcal/mol
- N=CCC(=N)C(=O)O: reaction energy -11.6 ± 0.6 kcal/mol, barrier 72.9 ± 0.6 kcal/mol
- [C-]#[N+]C(C)(N)C(=O)O: reaction energy -4.1 ± 0.6 kcal/mol, barrier 76.0 ± 0.6 kcal/mol

---

From CC(=O)C(=O)N(C)ON
- C/N=C(/O)C(C)=O.N=O: reaction energy +6.8 ± 0.6 kcal/mol, barrier 32.9 ± 0.7 kcal/mol
- CC(=O)C1(O)NON1C: reaction energy +17.5 ± 0.6 kcal/mol, barrier 62.6 ± 0.6 kcal/mol
- C=C(O)C(=O)N(C)ON: reaction energy +7.5 ± 0.6 kcal/mol, barrier 70.7 ± 0.6 kcal/mol

---

From C[C@H]1CC(=C=S)[C@@H]2O[C@H]12
- CC1CC(=C=S)CC1=O: reaction energy -24.0 ± 0.6 kcal/mol, barrier 45.2 ± 2.1 kcal/mol
- CC1=CC(O)C(=C=S)C1: reaction energy -12.6 ± 0.6 kcal/mol, barrier 63.3 ± 0.7 kcal/mol
- CC1CC(=O)C(=C=S)C1: reaction energy -29.0 ± 0.6 kcal/mol, barrier 68.5 ± 2.1 kcal/mol

---

From C=C[C@]1(C)CCN[C@@H](Cl)C1=S
- C=CC1(C)CCN=CC1=S.Cl: reaction energy +11.1 ± 0.8 kcal/mol, barrier 18.6 ± 0.8 kcal/mol
- C[C@H]1N2CC[C@]1(C)C(=S)[C@@H]2Cl: reaction energy -6.1 ± 0.8 kcal/mol, barrier 71.9 ± 0.8 kcal/mol
- C[C@]12CCC[C@H]1N[C@@H](Cl)C2=S: reaction energy -19.4 ± 0.8 kcal/mol, barrier 85.8 ± 2.1 kcal/mol
- C=CC(C)(C)C(=S)C(Cl)N=C: reaction energy +21.2 ± 0.8 kcal/mol, barrier 110.4 ± 0.8 kcal/mol

---

From C=C(F)/C(PC=O)=C(\C)Cl
- C=C(F)C(=P)C(C)Cl.[C-]#[O+]: reaction energy -1.6 ± 0.7 kcal/mol, barrier 35.8 ± 0.7 kcal/mol
- CC1(Cl)CC(F)=C1PC=O: reaction energy +2.1 ± 0.7 kcal/mol, barrier 37.8 ± 0.7 kcal/mol
- C=C(Cl)/C(PC=O)=C(\C)F: reaction energy -0.9 ± 0.7 kcal/mol, barrier 39.2 ± 0.7 kcal/mol
- C=C(F)C(/P=C/O)=C(\C)Cl: reaction energy +4.1 ± 0.7 kcal/mol, barrier 47.6 ± 0.7 kcal/mol
- C/C(Cl)=C1/PC(=O)CC1F: reaction energy -24.9 ± 0.7 kcal/mol, barrier 52.9 ± 0.7 kcal/mol
- C[C@]1(Cl)O[C@@H]2CC(F)=C1P2: reaction energy +40.9 ± 0.7 kcal/mol, barrier 61.5 ± 0.7 kcal/mol

---

From C[SiH2]C#CC1=C(O)NC1
- C=C(C#C[SiH2]C)C(=N)O: reaction energy -23.8 ± 0.6 kcal/mol, barrier 28.4 ± 0.6 kcal/mol
- C[SiH2]C=C=C1CNC1=O: reaction energy -17.9 ± 0.6 kcal/mol, barrier 36.5 ± 0.7 kcal/mol
- C[SiH2]C#CC(=C=O)CN: reaction energy -10.9 ± 0.6 kcal/mol, barrier 53.8 ± 0.6 kcal/mol

---

From C/N=C1\O[SiH2]C(C)N1S
- C/N=C1\O[SiH2]C(C)[NH+]1[S-]: reaction energy +15.2 ± 0.6 kcal/mol, barrier 46.1 ± 0.6 kcal/mol
- C=C[SiH2]O/C(=N/S)NC: reaction energy +2.7 ± 0.6 kcal/mol, barrier 55.1 ± 0.6 kcal/mol
- C/N=C1\O[SiH-]C(C)[NH+]1S: reaction energy +45.1 ± 0.7 kcal/mol, barrier 64.9 ± 0.7 kcal/mol
- CNC1=[N+](S)C(C)[SiH-]O1: reaction energy +20.0 ± 0.6 kcal/mol, barrier 81.9 ± 0.8 kcal/mol

---

From CC(C)=C1OC=CC1C
- CC(C)=C/C(C)=C\C=O: reaction energy -0.7 ± 0.4 kcal/mol, barrier 77.6 ± 0.4 kcal/mol

---

From C/C=C/CNOCN
- C/C=C/C=N.NCO: reaction energy -23.5 ± 0.6 kcal/mol, barrier 58.3 ± 0.6 kcal/mol
- C/C=C/CNO.C=N: reaction energy +21.3 ± 0.6 kcal/mol, barrier 63.2 ± 0.6 kcal/mol
- CC1CCNOCN1: reaction energy -12.8 ± 0.6 kcal/mol, barrier 64.7 ± 0.6 kcal/mol
- CC[C@H]1CNO[C@@H]1N: reaction energy -17.8 ± 0.6 kcal/mol, barrier 93.8 ± 0.6 kcal/mol

---

From C[SiH](N)C(=O)CN
- C[Si-]=[NH2+].NCC=O: reaction energy +35.6 ± 0.5 kcal/mol, barrier 47.3 ± 0.5 kcal/mol
- C[Si]1(N)NCC1=O.[H][H]: reaction energy +9.7 ± 0.5 kcal/mol, barrier 56.6 ± 0.5 kcal/mol
- C[Si@H](N)[C@@]1(O)CN1: reaction energy +16.5 ± 0.5 kcal/mol, barrier 57.6 ± 0.5 kcal/mol
- C.N[SiH]1NCC1=O: reaction energy +5.5 ± 0.5 kcal/mol, barrier 64.1 ± 0.5 kcal/mol
- C/[Si](N)=C(\O)CN: reaction energy +29.6 ± 0.5 kcal/mol, barrier 64.8 ± 0.5 kcal/mol
- C=N.C[SiH2]N.[C-]#[O+]: reaction energy +28.8 ± 0.5 kcal/mol, barrier 67.4 ± 0.5 kcal/mol